Calculated barriers (electronic energies, gas phase; relative to separate molecules; closed-shell steps only; from a machine-learned potential)

C[C:1]1(Br)N=C[N:2]1N>>C/[C:1](Br)=N/C=[N:2]/N
broken C1–N2
barrier 77 ± 2 kJ/mol

C[C:1]1(Br)N=C[N:2]1N>>C/[C:1](Br)=N\C=[N:2]\N
broken C1–N2
barrier 78 ± 2 kJ/mol

C[C:1]1(Br)[N:2]=[CH:3][N:4]1N>>C/[C:1](Br)=[N:4]/N.[N:2]#[CH:3]
broken C1–N2, C3–N4
barrier 225 ± 9 kJ/mol

CC1(Br)N([NH2:3])[CH:2]=[N:1]1>>C[C@@]1(Br)N2[C@@H:2]([NH:1]1)[NH:3]2
broken N3–H4; formed N1–H4, C2–N3
barrier 293 ± 2 kJ/mol

---

C[C:1]1=[N:2]SOC1.NOSC(=[CH2:3])[CH3:4]>>C[CH:1]1COS[N:2]1[CH2:3]C(SON)=[CH2:4]
broken C4–H5; formed C1–H5, N2–C3
barrier 186 ± 4 kJ/mol

---

CC[C@H:1]([SiH2:2]SN)[C@@H:3](C)[OH:4]>>CC/[CH:1]=[CH:3]\C.NS[SiH2:2][OH:4]
broken C1–Si2, C3–O4; formed Si2–O4
barrier 128 ± 3 kJ/mol

CC[C@@H]([C@@H](C)O)[SiH2:1]S[NH2:2]>>CC[C@@H]([C@@H](C)O)[SiH-:1]S[NH3+:2]
broken Si1–H3; formed N2–H3
barrier 203 ± 3 kJ/mol

CC[C@@H:1]([C@@H](C)O)[SiH2:2][S:3][NH2:4]>>CC[C@@H:1]([C@@H](C)O)[S:3][SiH2:2][NH2:4]
broken C1–Si2, S3–N4; formed C1–S3, Si2–N4
barrier 236 ± 9 kJ/mol

CC[C@H:1]([SiH2]SN)[C@@H:2](C)[OH:3]>>CC/[C:1]([SiH2]SN)=[CH:2]/C.[OH2:3]
broken C1–H4, C2–O3; formed O3–H4
barrier 266 ± 3 kJ/mol

CC[C@H]([SiH2]SN)[C@@H:1]([CH3:2])[OH:3]>>CCC([SiH2]SN)[CH:1]=[CH2:2].[OH2:3]
broken C1–O3, C2–H4; formed O3–H4
barrier 295 ± 3 kJ/mol

---

C[C:3](COS(=O)(=[O:1])[OH:2])=[O:4]>>C[C:3]1([OH:4])COS(=O)(=[O:2])[O:1]1
broken O2–H5; formed O1–C3, O4–H5
barrier 82 ± 3 kJ/mol

CC([CH2:1]OS(=O)(=O)O)=[O:2]>>C/C(=[CH:1]/OS(=O)(=O)O)[OH:2]
broken C1–H3; formed O2–H3
barrier 297 ± 3 kJ/mol

O=S(=O)(O)OCC([CH3:1])=[O:2]>>O=S(=O)(O)OCC(=[CH2:1])[OH:2]
broken C1–H3; formed O2–H3
barrier 322 ± 3 kJ/mol